Calculated start, saddle point and product (electronic energies, gas phase; machine-learned potential, ±2 kJ/mol)

NC/C(=C\F)OCO → C=O.NCC(=O)CF (loss of formaldehyde)

Start (Å)
N -0.66 0.86 1.70
C -0.73 -0.55 1.33
C -0.23 -0.74 -0.07
C 0.56 -1.73 -0.47
F 1.04 -2.63 0.41
O -0.73 0.14 -1.01
C 0.17 1.18 -1.37
O 1.21 0.75 -2.18
H -1.36 1.38 1.19
H -0.88 0.97 2.68
H -1.74 -0.97 1.40
H -0.09 -1.12 2.01
H 0.86 -1.90 -1.49
H 0.54 1.65 -0.46
H -0.43 1.87 -1.95
H 1.91 0.40 -1.62

Saddle point (Å), 138 kJ/mol above the start
N -0.77 0.87 1.73
C -0.52 -0.52 1.36
C -0.39 -0.61 -0.14
C 0.49 -1.52 -0.73
F 1.09 -2.45 0.07
O -0.90 0.28 -0.88
C 0.48 1.39 -1.43
O 1.50 0.65 -1.62
H -1.58 1.21 1.23
H -0.98 0.93 2.72
H -1.31 -1.22 1.65
H 0.40 -0.87 1.82
H 0.30 -1.89 -1.74
H 0.43 2.01 -0.54
H -0.07 1.74 -2.31
H 1.28 -0.43 -1.08

Product (Å), -22 kJ/mol from the start
N -0.99 0.87 1.48
C -0.36 -0.40 1.14
C -0.64 -0.73 -0.30
C 0.15 -1.86 -0.92
F 0.86 -2.56 0.03
O -1.46 -0.14 -0.96
C 1.13 2.05 -0.95
O 1.61 0.95 -1.08
H -1.89 0.93 1.02
H -1.13 0.94 2.48
H -0.70 -1.26 1.73
H 0.72 -0.35 1.27
H -0.54 -2.55 -1.42
H 0.27 2.23 -0.29
H 1.56 2.92 -1.49
H 0.84 -1.44 -1.65

Changing bonds at start, saddle and product (Å; atoms numbered as listed): O6–C7 1.42, 1.85, 3.40; O8–H16 0.96, 1.22, 2.57; C4–H16 2.77, 1.39, 1.09